Isomers by computed energy, kcal/mol (gas phase, no zero-point energy; best shapes found; from a machine-learned potential)

C=NC(Cl)(Cl)C(C=O)CC < C=NC(Cl)(Cl)/C(=C/O)CC < CC/C=C/OCN=C(Cl)Cl < [CH]NC(Cl)(Cl)C(C=O)CC
0.0, 7.0 ± 0.7, 11.1 ± 0.7, 40.8 ± 0.7

---

CC(=O)CC(=O)F < C=C(O)CC(=O)F < O=C1CC(O)(F)C1 < C=C1CC(O)(F)O1
0.0, 10.1 ± 0.5, 22.2 ± 0.5, 28.4 ± 0.5

---

C=CC(=C)C(=S)C(C)Cl < CC(Cl)/C(S)=C1/C=CC1 < C[C@@H](Cl)C(=S)[C@]12C[C@H]1C2
0.0, 6.6 ± 0.6, 17.8 ± 0.6

---

B/C=C/N < BC(=C)N < BCC=N < C=[BH-]C=[NH2+] < NC1BC1
0.0, 8.8 ± 0.3, 12.3 ± 0.3, 15.1 ± 0.3, 30.2 ± 0.3